Lowest calculated barriers found (gas phase, electronic energies; products apart, ions in contact; ±0.6 kcal/mol)

**C#CCC([O-])(OC)OO**
1. C#CCC(=O)O[O-].CO; barrier 13.6 kcal/mol, ΔE -1.1 kcal/mol

**C=C(F)C(C)(C)CN**
1. C=N.CC(C)=C(C)F; barrier 49.2 kcal/mol, ΔE 20.7 kcal/mol
2. CC1(C)CNC1(C)F; barrier 70.0 kcal/mol, ΔE -2.4 kcal/mol
3. C#CC(C)(C)CN.F; barrier 71.8 kcal/mol, ΔE 26.8 kcal/mol
4. C=C(F)C(C)C.C=N; barrier 101.8 kcal/mol, ΔE 23.0 kcal/mol
5. C=C(F)C(C)(N)CC; barrier 116.5 kcal/mol, ΔE -1.4 kcal/mol